Loss of methanol: 10 computed examples (gas phase, no zero-point energy; products apart; closed-shell steps only)

(barrier, reaction energy; kcal/mol)
- COC(CF)(COC(C)=O)OC → CO.CO/C(=C/OC(C)=O)CF: 72.7 ± 0.8, 22.0 ± 0.8
- COC(Cl)(CCC#N)OC → CO.CO/C(Cl)=C\CC#N: 82.6 ± 0.7, 28.3 ± 0.7
- COC(CC(=O)O)(OC)C(F)(F)F → CO.CO/C(=C\C(=O)O)C(F)(F)F: 67.0 ± 0.9, 23.6 ± 0.9
- C=C(C)CC(OC)OC → C=C(C)/C=C\OC.CO: 66.6 ± 0.4, 18.1 ± 0.4
- CCN(OC)C(=N)CCCl → C/C=N\C(=N)CCCl.CO: 65.2 ± 0.7, -17.1 ± 0.7
- COC(CO)(CC(F)(F)F)OC → CO.CO/C(=C/O)CC(F)(F)F: 68.6 ± 0.9, 19.9 ± 0.8
- COCCC(CC(=O)O)(OC)OC → C=CC(CC(=O)O)(OC)OC.CO: 74.5 ± 0.5, 19.0 ± 0.6
- COC(C)(OC)N(C)C → C=C(OC)N(C)C.CO: 47.9 ± 0.7, 20.0 ± 0.6
- COC(CC=O)(OC)S(C)(=O)=O → CO.CO/C(=C\C=O)S(C)(=O)=O: 67.0 ± 0.8, 21.0 ± 0.8
- COC(CC(N)=O)(OC)C(C)=O → CO.CO/C(=C/C(N)=O)C(C)=O: 66.5 ± 0.9, 19.4 ± 0.8